Calculated start, saddle point and product (gas phase, electronic energies; from a machine-learned potential, ±3 kJ/mol)

N=C/C=C/c1cccs1 → C1=CC(c2cccs2)N1 (ring closure (ring of 4))

Reactant (Å):
C 0.3 0.3 0.8
C 0.7 -0.8 1.4
C 1.3 -0.9 2.7
N 2.1 0.0 3.2
C -0.4 0.5 -0.5
C -0.6 -0.5 -1.5
C -1.3 0.0 -2.6
C -1.6 1.3 -2.5
S -1.0 2.0 -1.0
H 0.5 1.3 1.3
H 0.4 -1.8 0.9
H 1.2 -1.8 3.2
H 2.2 0.8 2.6
H -0.3 -1.5 -1.4
H -1.6 -0.6 -3.4
H -2.1 2.0 -3.2

Transition state (Å), 199 kJ/mol above it:
C -0.1 0.2 1.2
C -0.0 -1.1 1.7
C 1.1 -1.1 2.4
N 1.8 0.1 2.1
C -0.4 0.5 -0.2
C -0.3 -0.4 -1.3
C -0.7 0.2 -2.5
C -1.0 1.6 -2.4
S -0.9 2.1 -0.8
H -0.3 1.0 1.9
H -0.7 -1.9 1.5
H 1.4 -1.7 3.2
H 2.0 0.1 1.1
H 0.0 -1.4 -1.2
H -0.7 -0.3 -3.5
H -1.3 2.3 -3.2

Product (Å), at +86 kJ/mol:
C -0.2 0.2 1.3
C -0.2 -1.2 1.8
C 1.1 -1.1 2.1
N 1.2 0.3 1.8
C -0.4 0.5 -0.1
C -0.3 -0.4 -1.2
C -0.5 0.2 -2.4
C -0.6 1.5 -2.4
S -0.6 2.1 -0.7
H -0.8 0.9 1.9
H -0.9 -2.0 1.9
H 1.9 -1.7 2.6
H 1.9 0.5 1.1
H -0.2 -1.5 -1.0
H -0.5 -0.3 -3.4
H -0.8 2.3 -3.2

Bond lengths, start to saddle to product (Å; atoms in order): C1-N4 3.03, 2.10, 1.52